Calculated reactions, lowest barriers found (gas phase, no zero-point energy; products apart; from a machine-learned potential, ±0.03 eV)

reactant: C#COC(S)(CC)C(N)=O
product: C=C=O.CCC(=S)C(N)=O
barrier: 0.92 eV
reaction energy: -0.93 eV

reactant: C#COC(S)(CC)C(N)=O
product: C/C=C(\S)C(N)=O.C=C=O
barrier: 1.25 eV
reaction energy: -0.89 eV

reactant: C#COC(S)(CC)C(N)=O
product: C#COC(S)(CC)C(=N)O
barrier: 2.23 eV
reaction energy: 0.66 eV